Loss of methanol, calculated reaction energy (gas phase, electronic energies; products apart; closed-shell steps only; from a machine-learned potential)

(reaction energy; kcal/mol)
COC(C)/C(C)=C\O>>C/C=C(/C)C=O.CO  10.5 ± 0.3
COC(O)CC1=CS1>>CO.O=CCC1=CS1  16.8 ± 0.6
CC[C@](N)(OC)[C@H](C)O>>CCC(=N)C(C)O.CO  13.3 ± 0.6
COC1(N)CCNP(N)C1>>CO.N=C1CCNP(N)C1  16.7 ± 0.7
COC(C)(N)C(Cl)(Cl)CC=O>>C=C(N)C(Cl)(Cl)CC=O.CO  18.2 ± 0.8
CC[SiH2]C(P)(OC)OC(C)=N>>CC/[SiH]=C(\P)OC(C)=N.CO  31.4 ± 0.8
COC=C=NC(C)F>>C#C/N=C(\C)F.CO  14.2 ± 0.6
CC(C)(S)CO>>CC(C)=S.CO  22.2 ± 0.4
C/N=C(/SC)C(C)CO>>C=N/C(=C\C)SC.CO  29.1 ± 0.6
C=C(CO)CC(SC)C(C)C>>C#CCC(SC)C(C)C.CO  38.4 ± 0.8